Isomers by computed energy, kcal/mol (gas phase, electronic energies; best shapes found; from a machine-learned potential, ±0.6 kcal/mol)

isomer,energy
C=C(Br)C(C)F,0.0
C/C=C(\Br)CF,1.3
CC/C(Br)=C/F,3.1
C[C@H]1C[C@@]1(F)Br,11.4

isomer,energy
CCC(=S)C=C=O,0.0
CCC(S)=C=C=O,17.9
CCC(=S)C#CO,35.4

isomer,energy
C=C(Cl)CCC(C)Cl,0.0
C=C(Cl)C(C)(Cl)CC,0.5
C[C@H]1[C@@H](Cl)C[C@@]1(C)Cl,0.7
C[C@@]1(Cl)CC[C@]1(C)Cl,1.3

isomer,energy
Cc1[nH]oc(=S)c1O,0.0
CC1NOC(=S)C1=O,11.9
C[C@H]1N2OC(=S)[C@]12O,38.3
C=CNOC(S)=C=O,50.4